Computed activation energies (gas phase, electronic energies; ±0.6 kcal/mol)

reaction, barrier (kcal/mol)
CO[C@@]1(C)NC(=O)[C@H]1C -> C/C=C(/C)OC.N=C=O | 36.4
CO[C@@]1(C)NC(=O)[C@H]1C -> CC=C=O.COC(C)=N | 55.8
CO[C@@]1(C)NC(=O)[C@H]1C -> CC1=NC(=O)C1C.CO | 58.5
CO[C@@]1(C)NC(=O)[C@H]1C -> C=O.CC(=N)C(C)C=O | 71.9
CO[C@@]1(C)NC(=O)[C@H]1C -> COC1(C)NC(O)=C1C | 87.7